Isomers, calculated energies in kcal/mol (electronic energies, gas phase; best shapes found; from a machine-learned potential, ±0.6 kcal/mol)

| isomer | energy |
|---|---|
| CCC1=PC(C)C(O)=C1 | 0.0 |
| CCC1C=C(O)C(C)=P1 | 0.6 |
| CCc1cc(O)c(C)[pH]1 | 1.0 |
| C=C1PC(CC)C=C1O | 7.1 |
| CC1PC2(C=C1O)CC2 | 16.0 |
| CCC1=[PH]=C(C)C(=O)C1 | 38.2 |

| isomer | energy |
|---|---|
| CC1(C)CP(O)CC1(C)C | 0.0 |
| C=C(C)C(C)(C)CP(C)O | 18.0 |
| CC(C)(C)C(C)(C)CP=O | 19.4 |

| isomer | energy |
|---|---|
| C=C/C=N/SC(=O)NC | 0.0 |
| C=C/C=N/S/C(O)=N\C | 21.2 |
| C/N=C(/O)SN1C=CC1 | 41.3 |

| isomer | energy |
|---|---|
| C=C([SiH3])C(C)=C(C)C | 0.0 |
| C=C(C)/C(C)=C(\C)[SiH3] | 0.5 |
| C=C(C)[C@@]1(C)[SiH2][C@H]1C | 11.7 |

| isomer | energy |
|---|---|
| CN(C)C(=S)CO | 0.0 |
| C/N=C(\CO)SC | 9.3 |
| CN(C)C(S)C=O | 12.2 |
| CN(C)/C(S)=C\O | 14.0 |
| CN(C)C1(S)CO1 | 31.2 |
| C[NH+](C)C1([S-])CO1 | 45.4 |

| isomer | energy |
|---|---|
| CCN/C=N/O | 0.0 |
| CCN(O)C=N | 1.8 |
| CC[NH+]([O-])C=N | 27.4 |
| CC[NH+](O)[C-]=N | 41.9 |